Lowest calculated barriers found (gas phase, electronic energies; products apart; closed-shell steps only; machine-learned potential)

reactant: O[C@H]1C[C@@H](O)C1=S
product: O=CC/C(S)=C/O
barrier: 23.3 ± 0.5 kcal/mol
reaction energy: -14.1 ± 0.5 kcal/mol

reactant: O[C@H]1C[C@@H](O)C1=S
product: CC(O)C(=S)C=O
barrier: 81.6 ± 0.5 kcal/mol
reaction energy: -12.1 ± 0.5 kcal/mol

reactant: CC1=C(F)CC1C
product: C=C(F)/C(C)=C/C
barrier: 35.4 ± 0.5 kcal/mol
reaction energy: -7.9 ± 0.5 kcal/mol

reactant: C1CSCNO1
product: C=NOCCS
barrier: 55.0 ± 0.5 kcal/mol
reaction energy: 6.7 ± 0.4 kcal/mol

reactant: C1CSCNO1
product: C=CSCNO
barrier: 77.6 ± 0.4 kcal/mol
reaction energy: 12.2 ± 0.4 kcal/mol

reactant: C1CSCNO1
product: NC1OCCS1
barrier: 78.1 ± 0.4 kcal/mol
reaction energy: -38.4 ± 0.4 kcal/mol

reactant: C=NOC1=C(OC)CCCC1
product: C=NC1(OC)CCCCC1=O
barrier: 20.4 ± 2.1 kcal/mol
reaction energy: -41.7 ± 0.8 kcal/mol

reactant: C=NOC1=C(OC)CCCC1
product: C=NOC1(C)CCCCC1=O
barrier: 71.7 ± 0.8 kcal/mol
reaction energy: -21.0 ± 0.8 kcal/mol

reactant: CC[C@H]1C[C@@H]([SiH2]C)OS1
product: C=CO[SiH2]C.CCC=S
barrier: 40.7 ± 0.7 kcal/mol
reaction energy: -4.4 ± 0.6 kcal/mol

reactant: CC[C@H]1C[C@@H]([SiH2]C)OS1
product: CC[C@H]1CC[Si@H](C)OS1
barrier: 54.4 ± 0.6 kcal/mol
reaction energy: -45.2 ± 0.6 kcal/mol

reactant: CC[C@H]1C[C@@H]([SiH2]C)OS1
product: C/C=C/CC(OS)[SiH2]C
barrier: 73.1 ± 2.1 kcal/mol
reaction energy: 20.2 ± 0.6 kcal/mol

reactant: CCO/C=C(/Br)C(F)=C=O
product: CCOC1C(=O)C(F)=C1Br
barrier: 26.0 ± 0.7 kcal/mol
reaction energy: -11.1 ± 0.7 kcal/mol

reactant: CCO/C=C(/Br)C(F)=C=O
product: CCC1(F)C(=O)OC=C1Br
barrier: 35.4 ± 0.7 kcal/mol
reaction energy: -48.9 ± 0.7 kcal/mol

reactant: CCO/C=C(/Br)C(F)=C=O
product: CCC1OC(=O)C(F)=C1Br
barrier: 46.5 ± 0.7 kcal/mol
reaction energy: -53.1 ± 0.7 kcal/mol

reactant: CCO/C=C(/Br)C(F)=C=O
product: C=C.O=C=C(F)C(Br)C=O
barrier: 49.8 ± 0.7 kcal/mol
reaction energy: 10.9 ± 0.7 kcal/mol

reactant: CCO/C=C(/Br)C(F)=C=O
product: CCO[C@H]1[C@@]2(Br)C(=O)[C@@]12F
barrier: 54.0 ± 0.7 kcal/mol
reaction energy: 16.2 ± 0.7 kcal/mol

reactant: CCO/C=C(/Br)C(F)=C=O
product: O=CC1(F)CCOC=C1Br
barrier: 54.5 ± 0.7 kcal/mol
reaction energy: -35.2 ± 0.7 kcal/mol